Calculated reaction path (gas phase, electronic energies; ±0.5 kcal/mol)

CCC1(C)SN1C → CC/C(C)=[N+](/C)[S-] (ring opening)

Reactant (Å):
C 1.99 0.77 0.15
C 1.07 0.54 -1.04
C -0.30 0.07 -0.61
C -1.07 1.02 0.28
S -1.22 -0.85 -1.86
N -0.35 -1.35 -0.38
C -1.22 -1.85 0.68
H 2.06 -0.14 0.75
H 3.00 1.02 -0.19
H 1.65 1.58 0.79
H 0.95 1.46 -1.62
H 1.48 -0.21 -1.70
H -1.03 2.02 -0.14
H -0.61 1.06 1.27
H -2.11 0.73 0.39
H -1.41 -2.90 0.50
H -2.18 -1.33 0.75
H -0.69 -1.75 1.63

Transition state (Å), 22.9 kcal/mol above it:
C 2.09 0.93 -0.06
C 1.00 0.53 -1.06
C -0.20 0.03 -0.33
C -0.88 0.95 0.64
S -1.11 -1.27 -2.08
N -0.53 -1.25 -0.37
C -1.44 -1.83 0.60
H 2.39 0.07 0.54
H 2.97 1.28 -0.60
H 1.77 1.72 0.61
H 0.72 1.40 -1.66
H 1.35 -0.24 -1.74
H -0.58 1.98 0.46
H -0.62 0.69 1.66
H -1.96 0.85 0.53
H -1.55 -2.88 0.36
H -2.42 -1.36 0.56
H -1.02 -1.73 1.60

Product (Å), at -3.1 kcal/mol:
C 2.13 1.04 -0.23
C 0.92 0.58 -1.04
C -0.17 0.02 -0.19
C -0.56 0.74 1.07
S -0.56 -1.93 -2.02
N -0.79 -1.07 -0.55
C -1.83 -1.64 0.33
H 2.53 0.22 0.37
H 2.91 1.37 -0.91
H 1.90 1.87 0.43
H 0.51 1.41 -1.61
H 1.20 -0.19 -1.77
H -0.23 1.77 1.00
H -0.08 0.30 1.94
H -1.63 0.73 1.23
H -1.94 -2.68 0.06
H -2.77 -1.12 0.16
H -1.53 -1.54 1.38

Bond lengths, start to saddle to product (Å; atoms in order): C3–S5 1.81, 2.37, 2.70